Calculated start, saddle point and product (gas phase, no zero-point energy; from a machine-learned potential, ±3 kJ/mol)

C#C/N=C1\CCOC=NC1=S → C=C=NC1=CCOC=NC1=S ([1,5] hydrogen shift)

Reactant (Å):
C 2.14 -1.49 -2.67
C 1.16 -1.52 -1.97
N 0.04 -1.64 -1.23
C -0.17 -0.80 -0.29
C 0.76 0.34 0.05
C 0.33 1.12 1.28
O -0.79 1.98 1.01
C -1.94 1.41 0.62
N -2.23 0.18 0.48
C -1.39 -0.91 0.54
S -1.70 -2.23 1.44
H 2.99 -1.48 -3.30
H 1.75 -0.08 0.23
H 0.86 1.01 -0.80
H 1.11 1.80 1.60
H 0.07 0.46 2.11
H -2.69 2.16 0.44

Transition state (Å), 199 kJ/mol above it:
C 1.73 -0.58 -2.23
C 0.91 -1.51 -1.96
N -0.14 -1.76 -1.24
C -0.15 -1.00 -0.14
C 0.81 -0.01 0.16
C 0.42 1.04 1.16
O -0.63 1.90 0.68
C -1.81 1.34 0.43
N -2.19 0.13 0.51
C -1.40 -0.98 0.68
S -1.78 -2.24 1.64
H 2.69 -0.37 -2.65
H 1.85 -0.33 0.23
H 1.20 0.25 -1.32
H 1.25 1.72 1.36
H 0.09 0.60 2.11
H -2.53 2.10 0.13

Product (Å), at -30 kJ/mol:
C 1.52 -0.88 -3.15
C 0.90 -1.19 -2.03
N 0.31 -1.56 -1.03
C -0.02 -0.69 0.03
C 0.83 0.17 0.59
C 0.39 0.95 1.79
O -0.60 1.94 1.46
C -1.74 1.49 0.93
N -2.13 0.31 0.68
C -1.38 -0.85 0.63
S -1.93 -2.29 1.13
H 2.60 -0.88 -3.18
H 1.84 0.29 0.21
H 0.95 -0.62 -4.02
H 1.21 1.52 2.22
H -0.03 0.29 2.55
H -2.42 2.31 0.75

Changing bonds at start, saddle and product (Å; atoms numbered as listed): C5–H14 1.09, 1.55, 4.68; C1–H14 3.38, 1.34, 1.08


[BH3-]OC(=[NH2+])CCCl → BOC(N)CCCl ([1,3] hydrogen shift)

Reactant (Å):
C 0.28 0.42 0.85
C -1.15 0.93 0.93
Cl -1.28 2.60 0.30
C 0.69 0.17 -0.57
N 1.31 1.15 -1.22
O 0.48 -0.91 -1.16
H 0.33 -0.53 1.38
H 0.95 1.14 1.32
H -1.48 0.97 1.97
H -1.83 0.31 0.36
H 1.32 2.07 -0.84
H 1.50 1.02 -2.20
B -0.19 -2.19 -0.43
H 0.56 -2.48 0.47
H -1.28 -1.82 -0.05
H -0.24 -3.01 -1.31

Transition state (Å), 78 kJ/mol above it:
C -0.09 0.40 0.97
C -1.37 1.20 0.90
Cl -1.14 2.78 0.09
C 0.34 -0.06 -0.41
N 1.32 0.65 -1.02
O -0.55 -0.64 -1.18
H -0.30 -0.49 1.57
H 0.70 0.97 1.45
H -1.74 1.41 1.90
H -2.13 0.66 0.33
H 2.05 1.05 -0.46
H 1.56 0.36 -1.95
B 0.13 -1.96 -0.74
H 1.00 -1.45 0.05
H -0.59 -2.63 -0.06
H 0.79 -2.42 -1.63

Product (Å), at -61 kJ/mol:
C 0.13 0.49 1.16
C -1.05 1.41 0.90
Cl -0.54 3.01 0.25
C 0.55 -0.34 -0.03
N 0.77 0.43 -1.21
O -0.52 -1.28 -0.26
H -0.15 -0.21 1.95
H 0.98 1.07 1.53
H -1.58 1.64 1.82
H -1.73 0.98 0.18
H 0.91 1.41 -1.04
H 1.52 0.06 -1.78
B -0.31 -2.33 -1.08
H 1.43 -0.94 0.24
H -1.21 -3.07 -1.26
H 0.77 -2.49 -1.58

Changing bonds at start, saddle and product (Å; atoms numbered as listed): B13–H14 1.21, 1.28, 2.58; C4–H14 2.85, 1.61, 1.09